Loss of hydrogen sulfide, calculated (gas phase, no zero-point energy; products apart; closed-shell steps only)

barrier, reaction energy in kcal/mol
N=C1CO/C(=C/S)C(S)C1 → N=C1C=C/C(=C\S)OC1.S: 60 ± 2, 14 ± 1
C[C@@H](S)[C@@H](C)NS → C=CC(C)NS.S: 70 ± 1, 22 ± 1
CO[C@@]1(F)C[C@@]1(C)S → COC1(F)C=C1C.S: 84 ± 1, 35 ± 1
COC(C)PS → COC(C)=P.S: 72 ± 1, 24 ± 1
S[C@@H]1CO[C@H](Br)N1 → BrC1N=CCO1.S: 51 ± 1, 17 ± 1
C=CC1=NC(S)CN1 → C=Cc1ncc[nH]1.S: 45 ± 1, -1 ± 1